Isomers, calculated energies in kcal/mol (gas phase, electronic energies; best shapes found; from a machine-learned potential)

O[C@H]1C[C@@H]1NP  0.0
O[C@H](P)[C@@H]1CN1  5.2 ± 0.4
O[PH2]=CC1CN1  13.3 ± 0.4

---

C[C@@H]1C[C@H](O)C=C1F  0.0
CC/C(F)=C/CC=O  5.8 ± 0.6
C/C=C(/F)CCC=O  6.0 ± 0.6
C/C=C(/F)C(C)C=O  7.2 ± 0.6
C=C/C(F)=C/CCO  16.3 ± 0.6
C=C/C(F)=C\CCO  17.7 ± 0.6
C/C=C(/F)[C@H]1C[C@@H]1O  24.0 ± 0.6

---

CC1(C)C(=O)[C@@H](O)C[C@H]1F  0.0
C[C@H]1C[C@H](O)C(=O)[C@]1(C)F  2.4 ± 0.7
C[C@H]1CC(O)=C(O)[C@]1(C)F  5.8 ± 0.7
C[C@H]1C[C@@H]2O[C@]2(O)[C@]1(C)F  16.9 ± 0.7
C=CCC(O)/C(O)=C(/C)F  28.8 ± 0.7

---

C/N=C1\C=NOC1(C)C  0.0
C=NC1=CNOC1(C)C  20.5 ± 0.6
C=NC1[C]NOC1(C)C  41.7 ± 0.7
C=[N+]=C(C=N)C(C)(C)[O-]  54.8 ± 2.1